Addition: 15 computed examples (electronic energies, gas phase; relative to separate molecules; closed-shell steps only; ±0.8 kcal/mol)

(barrier, reaction energy; kcal/mol)
C=C(N)C(O)=S.N=C(O)C(=O)S → CC(N)(OC(=S)C(=N)O)C(O)=S: 13, -8
C=C=CCCC.FC1=C(S)CC1 → CCC/C=C\CC1(F)CCC1=S: 23, -43
C=C(O)NCl.O/N=C/NO → C[C@@](O)(NCl)[C@H](N=O)NO: 31, -10
C#CC(S)CC.C=C1ON(O)C1=C → C=C1ON(O)C1(C)C=C=C(S)CC: 31, -33
C=C=C(F)C=N.CC(=O)C(O)O → C=C=C(F)[C@@H](N)O[C@H](O)C(C)=O: 33, -16
C#CN(C)CC.ClC1=CSC1 → C=C(C1SC=C1Cl)N(C)CC: 37, -43
C=C=C(F)NS.O=c1[nH]c(P)cs1 → C/C(Oc1nc(P)cs1)=C(\F)NS: 38, -24
C=C=NC(O)S.S=c1occs1 → C=C(/N=C(\O)S)C1(S)OC=CS1: 44, -23
CC(CO)NO.O=C1C=C1Br → C[C@@H](CO[C@@H]1C(=O)[C@H]1Br)NO: 45, -10
NC/C=C/[SiH3].OCC(S)CS → NCC[C@@H]([SiH3])S[C@H](CO)CS: 48, -19
O=C=NC12CN1O2.P[C@]12C[C@]1(Cl)C2 → Cl[C@]12C[C@@]1(PO/C=N/[C@@]13CN1O3)C2: 51, -8
C=C1SC1(C)Br.CNC(=O)P → C/N=C(/P)O[C@@]1(C)S[C@@]1(C)Br: 51, -5
C#Cn1cccn1.CCCOCF → CC(C[C]n1cccn1)COCF: 57, 0
C=C(P)CO.CC(N)(O)N=O → C[C@@](N)(N=O)OC[C@@H](P)CO: 57, -11
C1=CPOC1.CB(S)C(C)C → CB(SC1CCOP1)C(C)C: 63, -22